[1,2] hydrogen shift, calculated barrier and reaction energy (gas phase, no zero-point energy; closed-shell steps only; from a machine-learned potential)

barrier, reaction energy in kcal/mol
NCC(F)(F)OC([O-])=C=[NH2+] → N=CC(=O)OC(F)(F)CN: 55.6 ± 0.7, -30.4 ± 0.7
OC#CSCO → [O-]C=C=[S+]CO: 57.2 ± 0.5, 6.8 ± 0.5
NC1=C(S)C(Br)(Br)C(F)S1 → [NH2+]=C1S[C@H](F)C(Br)(Br)[C@H]1[S-]: 38.4 ± 0.7, 18.8 ± 0.7
CC1CC=NC1 → CC1[CH-][NH+]=CC1: 75.6 ± 0.4, 37.7 ± 0.4
C[SiH2]N1CC1(C)C → C[SiH2][NH+]1[CH-]C1(C)C: 66.2 ± 0.5, 51.6 ± 0.5
C[C@H](Br)C[C@@H](C)NO → C[C@H](Br)C[C@@H](C)[NH2+][O-]: 51.5 ± 0.6, 20.1 ± 0.6
CCC(=O)C(CSC)NC → CC/C([O-])=C(\CSC)[NH2+]C: 60.6 ± 0.7, 16.6 ± 0.7
CC1CN=C2CCCC2=N1 → CC1=[NH+][C-]2CCCC2=NC1: 64.6 ± 0.7, 21.5 ± 0.7
C=CC(C=S)OP → C=C/C(C[S-])=[O+]/P: 41.2 ± 0.5, 34.2 ± 2.1
CC(=O)N(O)CCCO → CC(=O)[NH+]([O-])CCCO: 55.9 ± 0.6, 29.4 ± 0.6